Computed reactions, easiest found (gas phase, no zero-point energy; reactants and products apart)

Start: C=C1CC1SC.O=C1OC1(F)S

| product | reaction energy (kcal/mol) | barrier (kcal/mol) |
|---|---|---|
| CS[C@@H]1C[C@@H]1CS[C@]1(F)OC1=O | -35.9 ± 0.8 | 40.1 ± 2.2 |

Start: C=C(C)C(=N)N(C)O

| product | reaction energy (kcal/mol) | barrier (kcal/mol) |
|---|---|---|
| CC(C)=C([NH-])[N+](C)=O | 31.8 ± 2.1 | 42.7 ± 0.6 |
| C=NC(=N)C(=C)C.O | -22.2 ± 0.6 | 66.5 ± 0.6 |